Calculated reactions, lowest barriers found (electronic energies, gas phase; reactants and products apart; closed-shell steps only; machine-learned potential)

reactant: NCC1=CCC1=S
product: C=CC(=C=S)CN
barrier: 130 ± 2 kJ/mol
reaction energy: -6 ± 2 kJ/mol

reactant: NCC1=CCC1=S
product: N/C=C1\[C@@H]2C[C@@]12S
barrier: 247 ± 2 kJ/mol
reaction energy: 132 ± 2 kJ/mol

reactant: NCC1=CCC1=S
product: C=C1C=CC1=S.N
barrier: 306 ± 2 kJ/mol
reaction energy: 65 ± 2 kJ/mol

reactant: NCC1=CCC1=S
product: NCC1=CC=C1S
barrier: 348 ± 2 kJ/mol
reaction energy: 162 ± 2 kJ/mol

* * *

reactant: C/C([O-])=C/N(C)C
product: [CH2-]/C(O)=C/N(C)C
barrier: 210 ± 2 kJ/mol
reaction energy: 140 ± 2 kJ/mol

* * *

reactant: CS/N=C1\CC=C(N)O1
product: C=S.N=C1CC=C(N)O1
barrier: 254 ± 3 kJ/mol
reaction energy: 77 ± 3 kJ/mol

reactant: CS/N=C1\CC=C(N)O1
product: CS/N=C(/O)CC=C=N
barrier: 279 ± 3 kJ/mol
reaction energy: 72 ± 3 kJ/mol

* * *

reactant: C=C(C)C(N)(F)[SiH3]
product: C=C(C)C(N)[SiH2]F
barrier: 53 ± 2 kJ/mol
reaction energy: -192 ± 2 kJ/mol

reactant: C=C(C)C(N)(F)[SiH3]
product: C=C(C)C(N)=[SiH2].F
barrier: 198 ± 2 kJ/mol
reaction energy: 120 ± 2 kJ/mol

reactant: C=C(C)C(N)(F)[SiH3]
product: C/C(C[SiH3])=C(/N)F
barrier: 222 ± 2 kJ/mol
reaction energy: -15 ± 2 kJ/mol

reactant: C=C(C)C(N)(F)[SiH3]
product: CC1(C)[SiH2]C1(N)F
barrier: 229 ± 2 kJ/mol
reaction energy: 53 ± 2 kJ/mol

* * *

reactant: C=C1COC1C.CC(O)C(=S)Br
product: CC1=C(C[C@@](S)(Br)[C@H](C)O)CO1
barrier: 94 ± 4 kJ/mol
reaction energy: -100 ± 4 kJ/mol

reactant: C=C1COC1C.CC(O)C(=S)Br
product: C[C@@H]1OC[C@]1(C)O[C@H](C)C(=S)Br
barrier: 208 ± 4 kJ/mol
reaction energy: -81 ± 4 kJ/mol

* * *

reactant: C#CC1(F)CC1.CCOCCl
product: C[C@@H]1O[C@@H](Cl)C[C@@H]1C1(F)CC1
barrier: 281 ± 9 kJ/mol
reaction energy: -262 ± 3 kJ/mol

reactant: C#CC1(F)CC1.CCOCCl
product: C=C(CCOCCl)C1(F)CC1
barrier: 332 ± 3 kJ/mol
reaction energy: -159 ± 3 kJ/mol